Computed reactions, easiest found (electronic energies, gas phase; reactants and products apart; closed-shell steps only; machine-learned potential)

**CC[C@@H](C(C)C)[C@H](C)O**
→ C=CC(CC)C(C)C.O: ΔE = 50 ± 2 kJ/mol, Ea = 289 ± 2 kJ/mol  (loss of water)
**C#C[C@@H](C)O[C@H](F)C(C)=O**
→ C=C=CC.CC(=O)C(=O)F: ΔE = -17 ± 3 kJ/mol, Ea = 176 ± 3 kJ/mol
→ CC1=C=CO[C@H](C)[C@@H](F)O1: ΔE = 36 ± 3 kJ/mol, Ea = 240 ± 3 kJ/mol
→ CC(=O)[C@@H](F)OC1=C[C@H]1C: ΔE = 81 ± 3 kJ/mol, Ea = 337 ± 9 kJ/mol
**C/C(=C\S)CN.CC1=C(C)P(C)S1**
→ C=C1SP(C)[C@@]1(C)[C@H](S)[C@@H](C)CN: ΔE = -68 ± 4 kJ/mol, Ea = 168 ± 4 kJ/mol  (addition)
**O=C1CC(CF)N1**
→ C=CCF.N=C=O: ΔE = 51 ± 2 kJ/mol, Ea = 222 ± 2 kJ/mol  (retro-[2+2] cycloaddition)
→ OC1=NC(CF)C1: ΔE = 64 ± 2 kJ/mol, Ea = 267 ± 2 kJ/mol  ([1,3] hydrogen shift)
→ C=C=O.N=CCF: ΔE = 150 ± 2 kJ/mol, Ea = 285 ± 2 kJ/mol  (retro-[2+2] cycloaddition)
→ C=C1CC(=O)N1.F: ΔE = 43 ± 2 kJ/mol, Ea = 294 ± 2 kJ/mol  (loss of hydrogen fluoride)
→ O=C1CC(F)CN1: ΔE = -82 ± 2 kJ/mol, Ea = 314 ± 2 kJ/mol
→ CC(CF)N=C=O: ΔE = -36 ± 2 kJ/mol, Ea = 404 ± 2 kJ/mol
**CC(C)=C1OO1.CC1(CS)NN1**
→ CC1(CSC(C)(C)[C-]2O[OH+]2)NN1: ΔE = 165 ± 4 kJ/mol, Ea = 203 ± 4 kJ/mol  (addition)
→ CC(C)C1(N2NC2(C)CS)OO1: ΔE = -138 ± 4 kJ/mol, Ea = 241 ± 4 kJ/mol  (addition)
**O=C1CC(c2cccs2)N1**
→ C=C=O.N=Cc1cccs1: ΔE = 135 ± 3 kJ/mol, Ea = 221 ± 3 kJ/mol  (retro-[2+2] cycloaddition)
→ OC1=NC(c2cccs2)C1: ΔE = 65 ± 3 kJ/mol, Ea = 267 ± 3 kJ/mol  ([1,3] hydrogen shift)
→ C=C1NC=C2SC=CC2O1: ΔE = 129 ± 3 kJ/mol, Ea = 271 ± 3 kJ/mol  ([3,3] sigmatropic shift)
→ CC(N=C=O)c1cccs1: ΔE = -31 ± 3 kJ/mol, Ea = 420 ± 3 kJ/mol
**CC(=O)C[C@@H]1NC(=O)[C@@H]1c1ccncc1**
→ CC(=O)C[C@H]1[C@@H](c2ccncc2)N1C=O: ΔE = 86 ± 4 kJ/mol, Ea = 404 ± 9 kJ/mol
**C[C@@](N)(C=S)[Si@](C)(C#N)C[SiH3]**
→ C/C(N)=C\S[Si](C)(C#N)C[SiH3]: ΔE = -86 ± 3 kJ/mol, Ea = 90 ± 3 kJ/mol  ([1,3] shift of a group)
→ C[C@](C#N)(C=S)[Si@@](C)(N)C[SiH3]: ΔE = -67 ± 3 kJ/mol, Ea = 262 ± 4 kJ/mol
→ C[C@@]([NH3+])([C-]=S)[Si@](C)(C#N)C[SiH3]: ΔE = 241 ± 3 kJ/mol, Ea = 266 ± 3 kJ/mol  ([1,3] hydrogen shift)
→ C=C(C=S)[Si](C)(C#N)C[SiH3].N: ΔE = 58 ± 3 kJ/mol, Ea = 312 ± 3 kJ/mol  (loss of ammonia)
→ CC(=N)C=S.C[SiH](C#N)C[SiH3]: ΔE = 107 ± 3 kJ/mol, Ea = 409 ± 3 kJ/mol
**O=C1NCC1Oc1ccccc1**
→ C=COc1ccccc1.N=C=O: ΔE = 28 ± 4 kJ/mol, Ea = 234 ± 4 kJ/mol  (retro-[2+2] cycloaddition)
→ OC1=NCC1Oc1ccccc1: ΔE = 66 ± 4 kJ/mol, Ea = 270 ± 4 kJ/mol  ([1,3] hydrogen shift)
→ C=N.O=C=COc1ccccc1: ΔE = 203 ± 4 kJ/mol, Ea = 287 ± 4 kJ/mol  (retro-[2+2] cycloaddition)
→ O=C1C=CC=CC1.O=C1C=CN1: ΔE = 199 ± 4 kJ/mol, Ea = 295 ± 4 kJ/mol
→ OC1=C(Oc2ccccc2)CN1: ΔE = 134 ± 4 kJ/mol, Ea = 385 ± 4 kJ/mol  ([1,3] hydrogen shift)
→ O=CN1CC1Oc1ccccc1: ΔE = 77 ± 4 kJ/mol, Ea = 400 ± 4 kJ/mol
→ O=C1CNC1=O.c1ccccc1: ΔE = 36 ± 4 kJ/mol, Ea = 433 ± 4 kJ/mol
**CC1=C(O)CC(C)CO1**
→ C[C@@H]1CO[C@H](C)C(=O)C1: ΔE = -33 ± 2 kJ/mol, Ea = 270 ± 2 kJ/mol
→ C=C=C(O)CC(C)CO: ΔE = 127 ± 2 kJ/mol, Ea = 355 ± 2 kJ/mol
→ C=C(O)C(C)O/C=C/C: ΔE = 84 ± 2 kJ/mol, Ea = 369 ± 2 kJ/mol
→ CC1=C=CC(C)CO1.O: ΔE = 221 ± 2 kJ/mol, Ea = 371 ± 2 kJ/mol  (loss of water)
→ CC(=C=O)OCC(C)C: ΔE = 105 ± 2 kJ/mol, Ea = 397 ± 2 kJ/mol
**C=C(CN)SC(C)(C)NS**
→ CC(=S)CN.CC(C)=NS: ΔE = 37 ± 3 kJ/mol, Ea = 148 ± 3 kJ/mol
→ C=C(C)NS.CC(=S)CN: ΔE = 77 ± 3 kJ/mol, Ea = 211 ± 3 kJ/mol
→ C=C(S)CN.CC(C)=NS: ΔE = 46 ± 3 kJ/mol, Ea = 285 ± 3 kJ/mol
→ CC(C)(NS)SC1(C)CN1: ΔE = 45 ± 3 kJ/mol, Ea = 322 ± 3 kJ/mol
**C=C(C)C(=S)C(=O)CC**
→ C=C.C=C(C)C(S)=C=O: ΔE = 137 ± 3 kJ/mol, Ea = 225 ± 3 kJ/mol  (loss of ethylene)
→ C=C(C)C(=S)/C(O)=C/C: ΔE = 11 ± 3 kJ/mol, Ea = 317 ± 3 kJ/mol  ([1,3] hydrogen shift)
→ CC(C)=C1SCCC1=O: ΔE = -75 ± 3 kJ/mol, Ea = 319 ± 9 kJ/mol
→ C=C1COC(CC)C1=S: ΔE = 21 ± 3 kJ/mol, Ea = 359 ± 9 kJ/mol